Calculated barriers (gas phase, no zero-point energy; closed-shell steps only; machine-learned potential)

N/C=C1/OC2COCN=C1O2
* N=CC1=C2NCOCC(O1)O2, barrier 75 ± 3 kJ/mol

---

C[SiH2]OC=C(C)C
* C[SiH2]C(C)(C)C=O, barrier 208 ± 2 kJ/mol
* C=[SiH2].CC(C)C=O, barrier 283 ± 2 kJ/mol
* C.CC(C)=C1O[SiH2]1, barrier 390 ± 2 kJ/mol

---

C/C=C(/C)SC(=O)SCO
* C/C=C(/C)SC(O)=S.C=O, barrier 108 ± 3 kJ/mol
* C/C=C(/C)SC(=O)S.C=O, barrier 217 ± 3 kJ/mol
* C=CC(C)=S.O=CSCO, barrier 236 ± 3 kJ/mol
* C/C=C(/C)SC1(O)OCS1, barrier 251 ± 3 kJ/mol
* C=C=CC.OCSC(O)=S, barrier 284 ± 3 kJ/mol

---

CC(CO)OC(=O)Cl
* C[C@H]1CO[C@@](O)(Cl)O1, barrier 197 ± 2 kJ/mol
* C=CCO.O=C(O)Cl, barrier 200 ± 2 kJ/mol
* C/C=C/O.O=C(O)Cl, barrier 200 ± 2 kJ/mol
* CCC=O.O=C(O)Cl, barrier 225 ± 2 kJ/mol
* C/C=C\O.O=C(O)Cl, barrier 249 ± 2 kJ/mol
* C=C(C)OC(=O)Cl.O, barrier 323 ± 2 kJ/mol
* C=O.CCOC(=O)Cl, barrier 417 ± 2 kJ/mol
* CC(=O)CO.O[C]Cl, barrier 456 ± 2 kJ/mol

---

CCCC(/C=C\O)C(C)=O
* CC(=O)/C=C/C=O.CCC, barrier 299 ± 2 kJ/mol

---

CC1(C)C[C@H]2O[C@H]2[C@@H]1N
* CC1(C)CCC(=O)C1N, barrier 231 ± 9 kJ/mol
* CC1(C)CC(=O)CC1N, barrier 235 ± 9 kJ/mol
* CC1(C)CC(O)C=C1N, barrier 244 ± 3 kJ/mol
* CC1(C)C=C[C@@H](O)[C@@H]1N, barrier 251 ± 3 kJ/mol

---

C=NC(=C)[C@H]1C[Si@@H]1N=O
* C=N/C(C)=C/C[Si]#[N+][O-], barrier 144 ± 9 kJ/mol
* O=N[Si@H]1C[C@@H]1C1=NCC1, barrier 156 ± 9 kJ/mol
* C=C=NC.O=N[SiH]1C=C1, barrier 279 ± 9 kJ/mol

---

CP(C)OC=N
* CP(C)NC=O, barrier 113 ± 2 kJ/mol
* C=PC.NC=O, barrier 244 ± 2 kJ/mol